Hydrogen shift, calculated reaction energy and barrier (gas phase, no zero-point energy; closed-shell steps only)

reaction energy, barrier in kJ/mol
CC1NSCC1=S → CC1=C([S-])C[SH+]N1: 172 ± 2, 217 ± 2
C/C=C1\C(=O)NCN(P)C1C → C/C=C1\C([O-])=NC[NH+](P)C1C: 185 ± 3, 261 ± 3
NC1C=C(CF)CCN1 → NC1C=C(CF)[CH-]C[NH2+]1: 190 ± 3, 279 ± 3
CCC1=C(F)BSC1C → CCC1=C(F)[BH2-][S+]=C1C: 76 ± 3, 309 ± 3
COC1NC/C(=N\N)O1 → COC1=[NH+]CC([N-]N)O1: 263 ± 9, 331 ± 3
C=C1CCNC=N1 → C=C1[CH-]C[NH2+]C=N1: 308 ± 2, 333 ± 2